Calculated start, saddle point and product (electronic energies, gas phase; from a machine-learned potential, ±0.6 kcal/mol)

COC(N)N(C)CN → CN(C=N)CN.CO (loss of methanol)

Start (Å)
C -1.603 1.144 1.721
O -0.888 0.815 0.557
C -0.141 -0.408 0.677
N 0.993 -0.331 1.545
N 0.236 -0.824 -0.652
C -0.926 -1.304 -1.388
C 0.930 0.189 -1.437
N 2.264 0.429 -0.906
H -2.219 2.009 1.488
H -2.252 0.321 2.035
H -0.941 1.406 2.552
H -0.824 -1.162 1.078
H 1.690 0.288 1.148
H 0.721 -0.006 2.463
H -0.597 -1.732 -2.334
H -1.657 -0.515 -1.593
H -1.416 -2.089 -0.815
H 0.941 -0.190 -2.463
H 0.392 1.142 -1.436
H 2.713 1.166 -1.431
H 2.823 -0.408 -1.004

Saddle point (Å), 39 kcal/mol above the start
C -2.204 1.268 2.157
O -0.970 0.874 1.666
C 0.358 -0.677 0.603
N 1.225 0.020 1.318
N 0.384 -0.804 -0.722
C -0.710 -1.521 -1.359
C 1.044 0.215 -1.527
N 2.482 0.174 -1.332
H -2.651 2.090 1.576
H -2.942 0.449 2.155
H -2.146 1.621 3.199
H -0.374 -1.257 1.137
H 1.908 0.538 0.786
H 0.593 0.555 1.984
H -0.345 -2.040 -2.244
H -1.508 -0.833 -1.643
H -1.110 -2.251 -0.664
H 0.724 0.043 -2.556
H 0.685 1.198 -1.211
H 2.918 0.957 -1.802
H 2.874 -0.677 -1.715

Product (Å), 1 kcal/mol from the start
C -1.285 0.868 3.810
O -1.818 1.267 2.568
C -0.358 -0.128 -0.167
N 0.128 0.797 0.564
N 0.157 -0.667 -1.323
C -0.732 -1.462 -2.150
C 1.220 0.033 -2.009
N 2.441 0.008 -1.220
H -1.992 1.153 4.586
H -1.130 -0.212 3.864
H -0.331 1.359 4.021
H -1.292 -0.589 0.143
H 1.030 1.117 0.221
H -1.102 1.212 1.912
H -0.163 -2.219 -2.686
H -1.282 -0.857 -2.876
H -1.451 -1.968 -1.510
H 1.319 -0.434 -2.992
H 0.948 1.084 -2.162
H 3.172 0.521 -1.694
H 2.757 -0.945 -1.095

Bond lengths, start to saddle to product (Å; atoms in order): O2–C3 1.44, 2.30, 3.40; N4–H14 1.01, 1.06, 1.87; O2–H14 2.63, 1.63, 0.97